Loss of ethanol, calculated (electronic energies, gas phase; products apart; closed-shell steps only; machine-learned potential)

(barrier, reaction energy; kcal/mol)
- CCOCC#CO → C=C=C=O.CCO: 47.2 ± 0.3, +1.0 ± 0.3
- CCOCCCO → C=CCO.CCO: 72.8 ± 0.3, +18.5 ± 0.3
- CCOCCN → C1CN1.CCO: 86.2 ± 0.4, +29.2 ± 0.4
- CC(=O)CCOCCO → CC(=O)CC=O.CCO: 90.1 ± 2.0, +6.5 ± 0.4
- CCOC(C)/C=C(\F)CC#N → C/C=C\C(F)=C/C#N.CCO: 74.7 ± 0.8, +14.0 ± 0.8
- CCOCS → C=S.CCO: 40.3 ± 0.3, +20.0 ± 0.3